Lowest calculated barriers found (electronic energies, gas phase; products apart; closed-shell steps only)

**CCC(C)BN(C)O**
1. C=NBC(C)CC.O; barrier 68.3 ± 0.6 kcal/mol, ΔE = -15.9 ± 0.6 kcal/mol
2. CCC(C)B1ON1C.[H][H]; barrier 72.6 ± 0.6 kcal/mol, ΔE = +22.2 ± 0.6 kcal/mol
3. CCC(C)B(O)NC; barrier 77.1 ± 0.6 kcal/mol, ΔE = -79.8 ± 0.6 kcal/mol
4. CCC(C)N(C)BO; barrier 84.6 ± 0.6 kcal/mol, ΔE = -70.8 ± 0.6 kcal/mol
**C=C=C=NC(C)(Br)CC**
1. C=C(Br)[C]/N=C(/C)CC; barrier 27.2 ± 0.7 kcal/mol, ΔE = +4.5 ± 0.6 kcal/mol
2. C=C(Br)CC.C=CC#N; barrier 37.9 ± 0.7 kcal/mol, ΔE = -14.4 ± 0.7 kcal/mol
3. Br.C=C=C=NC(=C)CC; barrier 38.1 ± 0.6 kcal/mol, ΔE = +22.7 ± 0.7 kcal/mol
4. C/C=C(\C)Br.C=CC#N; barrier 38.9 ± 0.7 kcal/mol, ΔE = -15.6 ± 0.6 kcal/mol
5. C=C.C=C=C/N=C(/C)Br; barrier 53.9 ± 0.6 kcal/mol, ΔE = +16.3 ± 0.6 kcal/mol
6. CC#CN1[C@@H](C)[C@]1(C)Br; barrier 78.8 ± 2.1 kcal/mol, ΔE = +11.8 ± 0.6 kcal/mol
7. CC#CN1CC1(Br)CC; barrier 81.5 ± 0.7 kcal/mol, ΔE = +14.9 ± 0.6 kcal/mol